Isomers, calculated energies in kcal/mol (electronic energies, gas phase; best shapes found; ±0.5 kcal/mol)

| isomer | energy |
|---|---|
| C[Si](C)(P)N(CO)C(N)=O | 0 |
| C[Si](C)(P)OC/N=C(/N)O | 6 |
| C[Si](C)(P)N(CO)C(=N)O | 17 |
| C[Si](C)(P)[NH+](CO)C(=N)[O-] | 31 |

---

| isomer | energy |
|---|---|
| C=C/C=C/C(C)C=O | 0 |
| C=C/C=C/C(=C)CO | 7 |
| C=C/C=C/C1(C)CO1 | 18 |
| C=CC=C=C(C)CO | 21 |
| C[C@@]1([C@@H]2C=CC2)CO1 | 29 |
| C/C=C\[C@@H]1[C@@H]2O[C@]12C | 53 |

---

| isomer | energy |
|---|---|
| Cc1csnc1F | 0 |
| CC1(C=S)N=C1F | 58 |
| Cc1[c-][sH+]nc1F | 74 |

---

| isomer | energy |
|---|---|
| C=C/C=C1\CCC(O)(S)N1C | 0 |
| C=C/C=C(\CCC(=O)S)NC | 1 |
| C=C/C=C(\CCC(O)=S)NC | 4 |
| C/C=C\C(C/C=C(\[O-])S)=[NH+]/C | 24 |

---

| isomer | energy |
|---|---|
| C[C@@]1(O)NN=CN=C1[C@H](O)Br | 0 |
| CC(=O)/C(=N\C=N/N)C(O)Br | 15 |
| C[C@@]1(O)N=NC=N[C@@H]1[C@H](O)Br | 20 |
| CC(=O)/C(=N\CN=N)C(O)Br | 25 |

---

| isomer | energy |
|---|---|
| C=C1N=N[C@@H]2C[C@H]12 | 0 |
| C1=NN=C2CC2C1 | 20 |
| C1N=N[C@@]23C[C@@H]2[C@H]13 | 26 |
| C1=C2N=NCCC12 | 44 |
| C1CC2=C(C2)N=N1 | 50 |